Lowest calculated barriers found (gas phase, no zero-point energy; products apart; machine-learned potential)

Start: C[C@H]1C[C@]1(Cl)NN

| product | reaction energy (kcal/mol) | barrier (kcal/mol) | kind |
|---|---|---|---|
| CC1C/C1=N/N.Cl | 22.9 ± 0.5 | 30.7 ± 0.5 | loss of hydrogen chloride |
| C=C(NN)C(C)Cl | -9.1 ± 0.5 | 47.5 ± 0.5 |  |
| CC(C)/C(Cl)=N/N | -21.9 ± 0.5 | 63.2 ± 2.1 |  |
| CC(N)CC(=N)Cl | -36.2 ± 0.5 | 68.0 ± 0.5 |  |

Start: C=C/C=C/OCC(=C)C#N

| product | reaction energy (kcal/mol) | barrier (kcal/mol) | kind |
|---|---|---|---|
| C=CC(C=O)CC(=C)C#N | -14.1 ± 0.7 | 34.0 ± 0.7 | [3,3] sigmatropic shift |
| C=C(C#N)COC1C=CC1 | 14.1 ± 0.7 | 42.3 ± 0.7 | ring closure (ring of 4) |

Start: C=CCO/C=C/C(C)C

| product | reaction energy (kcal/mol) | barrier (kcal/mol) | kind |
|---|---|---|---|
| C=CCC(C=O)C(C)C | -16.4 ± 0.4 | 31.2 ± 0.4 | [3,3] sigmatropic shift |
| C=CC.CC(C)C=C=O | 4.6 ± 0.4 | 54.3 ± 0.4 | loss of propene |
| CC(C)C1CC=COC1 | -22.6 ± 0.4 | 69.3 ± 0.4 |  |
| C=CCOCC=C(C)C | 2.7 ± 0.4 | 82.4 ± 0.4 | [1,3] hydrogen shift |
| CC(C)C1=COCC1C | -21.1 ± 0.4 | 90.5 ± 0.4 |  |